Easiest reactions found, calculated (gas phase, no zero-point energy; products apart; closed-shell steps only; machine-learned potential)

reactant: NC1(C=O)CNOC1
product: C=N.NC(C=O)C=O
reaction energy: -10.4 ± 0.6 kcal/mol
barrier: 43.6 ± 0.6 kcal/mol

reactant: NC1(C=O)CNOC1
product: CONCC(N)=C=O
reaction energy: 22.4 ± 0.6 kcal/mol
barrier: 72.5 ± 0.6 kcal/mol

reactant: NC1(C=O)CNOC1
product: N[C@]12CON(C1)[C@@H]2O
reaction energy: 18.3 ± 0.6 kcal/mol
barrier: 74.6 ± 0.6 kcal/mol


reactant: C=C=C(Br)C1=CC1
product: C=CC1=C(Br)C1=C
reaction energy: -12.2 ± 0.5 kcal/mol
barrier: 37.0 ± 0.5 kcal/mol

reactant: C=C=C(Br)C1=CC1
product: C#CC(Br)=C1CC1
reaction energy: -12.6 ± 0.5 kcal/mol
barrier: 47.3 ± 0.5 kcal/mol

reactant: C=C=C(Br)C1=CC1
product: Br.C=C=C=C1C=C1
reaction energy: 31.4 ± 0.6 kcal/mol
barrier: 52.1 ± 2.1 kcal/mol

reactant: C=C=C(Br)C1=CC1
product: C=CC(Br)=C1C=C1
reaction energy: -10.4 ± 0.5 kcal/mol
barrier: 84.0 ± 0.5 kcal/mol


reactant: CN(O)/C(=C\N)C(O)F
product: C/N=C(\C=N)C(O)F.O
reaction energy: -22.2 ± 0.7 kcal/mol
barrier: 28.9 ± 0.6 kcal/mol

reactant: CN(O)/C(=C\N)C(O)F
product: CN(O)/C(C=O)=C\N.F
reaction energy: 1.7 ± 0.6 kcal/mol
barrier: 31.8 ± 0.6 kcal/mol


reactant: CC(C)C(C)(C)C(=N)O
product: CC(C)C(C)(C)C(N)=O
reaction energy: -12.3 ± 0.6 kcal/mol
barrier: 32.9 ± 0.6 kcal/mol

reactant: CC(C)C(C)(C)C(=N)O
product: CC(C)C(C)(C)C#N.O
reaction energy: 6.2 ± 0.6 kcal/mol
barrier: 63.7 ± 0.6 kcal/mol

reactant: CC(C)C(C)(C)C(=N)O
product: CC(C)C(C)C.N=C=O
reaction energy: 4.0 ± 0.6 kcal/mol
barrier: 82.9 ± 0.6 kcal/mol